Easiest reactions found, calculated (gas phase, electronic energies; reactants and products apart; closed-shell steps only; machine-learned potential)

# C[C@]12C[C@H](O)C[C@H]1[C@@H]2F

| product | barrier (kcal/mol) | reaction energy (kcal/mol) |
|---|---|---|
| CC1=C[C@H](O)C[C@H]1CF | 65 ± 1 | -11 ± 1 |
| C[C@H]1C[C@H](O)C/C1=C\F | 65 ± 2 | -9 ± 1 |
| C=C1C[C@H](O)CC[C@@H]1F | 71 ± 2 | -16 ± 1 |
| C[C@@]12C=C1C[C@@H](O)C2.F | 83 ± 1 | 49 ± 1 |
| CC1(C)[C@@H](F)[C@@H]1CC=O | 85 ± 1 | 5 ± 1 |
| C[C@H]1[C@H](F)[C@@]1(C)CC=O | 85 ± 1 | 5 ± 1 |

# CCNC(C=S)(CC)CF

| product | barrier (kcal/mol) | reaction energy (kcal/mol) |
|---|---|---|
| CC/N=C(\CF)C(S)CC | 37 ± 1 | -5 ± 1 |
| CCN[C@]1(CF)[C@@H](C)[C@@H]1S | 64 ± 1 | 6 ± 1 |
| C=S.CCN/C(=C/F)CC | 67 ± 1 | 27 ± 1 |
| C=C.CCC(N)(C=S)CF | 75 ± 1 | 19 ± 1 |
| CC.CC/N=C(\C=S)CF | 107 ± 1 | 19 ± 1 |

# C=CCC(C)(C)C(C)PC

| product | barrier (kcal/mol) | reaction energy (kcal/mol) |
|---|---|---|
| C=CC.CPC(C)=C(C)C | 57 ± 1 | 19 ± 1 |
| C.C=CCC(C)(C)/C=P/C | 86 ± 2 | 17 ± 1 |
| C=CC=C(C)C.CCPC | 103 ± 1 | 16 ± 1 |

# CCC#CCC(=O)[SiH3]

| product | barrier (kcal/mol) | reaction energy (kcal/mol) |
|---|---|---|
| CCc1ccc([SiH3])o1 | 53 ± 1 | -38 ± 1 |
| CC/C=C1/CC(=O)[SiH2]1 | 54 ± 1 | -16 ± 1 |
| CCC1=C=CC([SiH3])O1 | 58 ± 1 | 29 ± 1 |
| CCC#C/C=C\O[SiH3] | 60 ± 1 | -19 ± 1 |
| CCC#C/C=C(/O)[SiH3] | 62 ± 1 | 2 ± 1 |

# CB(C)C1(N=S)NOCCS1

| product | barrier (kcal/mol) | reaction energy (kcal/mol) |
|---|---|---|
| CB(C)OCCSC12N=S1N2 | 22 ± 2 | -70 ± 2 |
| CB(C)/C1=N\SSCCON1 | 33 ± 2 | 4 ± 2 |

# C=CCCNSC(N)S

| product | barrier (kcal/mol) | reaction energy (kcal/mol) |
|---|---|---|
| C=CCCNSC([NH3+])[S-] | 31 ± 1 | 16 ± 1 |
| C=CCCNSC=N.S | 37 ± 1 | 12 ± 1 |

# CC1CN=C(CN)OC1

| product | barrier (kcal/mol) | reaction energy (kcal/mol) |
|---|---|---|
| C=CC.C=NC(=O)CN | 54 ± 1 | 32 ± 1 |
| C=C(C)CNC(=O)CN | 77 ± 1 | -5 ± 1 |
| CC(CO)CN=C=CN | 82 ± 1 | 37 ± 1 |
| CC(C=O)C/N=C/CN | 86 ± 1 | 15 ± 1 |

# C=CC(CC)CC[SiH3]

| product | barrier (kcal/mol) | reaction energy (kcal/mol) |
|---|---|---|
| C/C=C/CC.C=C[SiH3] | 54 ± 1 | 23 ± 1 |
| C/C=C/CC[SiH3].C=C | 59 ± 1 | 25 ± 1 |
| C/C=C\CC[SiH3].C=C | 61 ± 1 | 26 ± 1 |
| CCC1CC[SiH2]CC1 | 64 ± 1 | -26 ± 1 |
| C=C[C@H](CC)[C@@H](C)[SiH3] | 92 ± 1 | 2 ± 1 |
| CC[C@H]1CC[C@@H]([SiH3])C1 | 100 ± 1 | -15 ± 1 |

# C=C(C)C(=C)C(=C)N

| product | barrier (kcal/mol) | reaction energy (kcal/mol) |
|---|---|---|
| C=C(N)C1=C(C)CC1 | 40 ± 1 | 3 ± 1 |
| C#CC.C=C=C(C)N | 84 ± 1 | 52 ± 1 |

# COC#CC(Cl)NF

| product | barrier (kcal/mol) | reaction energy (kcal/mol) |
|---|---|---|
| COC#C/C=N/F.Cl | 33 ± 1 | 3 ± 1 |
| COC#CC(=N)Cl.F | 51 ± 1 | -43 ± 1 |
| CO[C]C1=NC1Cl.F | 53 ± 1 | 4 ± 1 |
| CO/C(F)=C1/NC1Cl | 58 ± 2 | -45 ± 1 |

# C/C=C\Cl.O=NC=C(S)S

| product | barrier (kcal/mol) | reaction energy (kcal/mol) |
|---|---|---|
| C[C@H](CCl)[C@H](N=O)C(=S)S | 24 ± 1 | -25 ± 1 |
| CC[C@H](Cl)[C@H](N=O)C(=S)S | 27 ± 1 | -25 ± 1 |
| C=CC(Cl)N(O)C=C(S)S | 31 ± 2 | -15 ± 1 |

# C/C(=C/CN)N=O

| product | barrier (kcal/mol) | reaction energy (kcal/mol) |
|---|---|---|
| C/C(=N/O)C1CN1 | 34 ± 1 | -4 ± 1 |
| CC1=NOC1CN | 38 ± 1 | -4 ± 1 |
| C/C(CC=N)=N/O | 42 ± 1 | -20 ± 1 |
| C[C@H](N=O)[C@H]1CN1 | 65 ± 1 | 15 ± 1 |